Calculated barriers (gas phase, electronic energies; relative to separate molecules; closed-shell steps only; machine-learned potential)

Reactions of O=C=C=C(Br)[C@@](Cl)(Br)[C@@H]1CS1
→ O=C=C1C[C@@H]2S[C@@]1(Br)[C@@]2(Cl)Br: barrier 57.5 ± 2.1 kcal/mol
→ O=C1SC[C@@H]2C1=C(Br)[C@@]2(Cl)Br: barrier 59.0 ± 2.1 kcal/mol
→ C=C(S)C(Cl)(Br)C(Br)=C=C=O: barrier 62.1 ± 2.1 kcal/mol
→ Cl/C(Br)=C1/CS1.O=CC#CBr: barrier 75.5 ± 0.8 kcal/mol


Reactions of C[C@@H]1ON[C@@H]2CN1[C@H]2S
→ CC1ONC2C[NH+]1C2[S-]: barrier 30.2 ± 0.6 kcal/mol  ([1,3] hydrogen shift)
→ C[C@H]1NC[C@H](C=S)NO1: barrier 30.5 ± 0.6 kcal/mol


Reactions of CC[C@@H]1CB(C=N)NC[C@@H]1C
→ C=NB1C[C@@H](CC)[C@@H](C)CN1: barrier 88.5 ± 2.1 kcal/mol
→ CC.CC1C=CB(C=N)NC1: barrier 102.8 ± 0.8 kcal/mol  (loss of ethane)
→ C=NB(C=N)CC(CC)CC: barrier 113.3 ± 0.8 kcal/mol
→ C/C=C\C(C)CNB(C)C=N: barrier 115.8 ± 0.8 kcal/mol


Reactions of CC1CC(=O)C(=O)C2[NH2+][BH-]12
→ CC(CC=O)[BH-]1NC1C#[O+]: barrier 59.9 ± 0.7 kcal/mol
→ CC1=[BH-][NH2+]C=C(O)C(=O)C1: barrier 65.2 ± 0.7 kcal/mol
→ CC1[BH-]2[NH2+]C2C(=O)C1C=O: barrier 77.8 ± 0.7 kcal/mol


Reactions of CCC(CCON)C1CC1
→ C=CC(CC)C1CC1.NO: barrier 68.2 ± 0.7 kcal/mol
→ C=CCC(CC)CCON: barrier 70.8 ± 2.1 kcal/mol
→ C=C(C)C(CC)CCON: barrier 75.3 ± 2.1 kcal/mol


Reactions of CC1OCC(=O)N1Br
→ C/C=N\Br.C=O.[C-]#[O+]: barrier 59.4 ± 0.6 kcal/mol
→ Br/N=C1/CO1.CC=O: barrier 63.0 ± 0.6 kcal/mol  (loss of acetaldehyde)
→ C=COCC(=O)NBr: barrier 64.5 ± 0.6 kcal/mol
→ C=CN(Br)C(=O)CO: barrier 72.3 ± 0.6 kcal/mol
→ CC1OC=C(O)N1Br: barrier 83.1 ± 0.6 kcal/mol  ([1,3] hydrogen shift)
→ C=C(O)N(Br)C(C)=O: barrier 97.2 ± 0.6 kcal/mol


Reactions of CC[C@@]12NO[C@@H]1O2
→ CC/C(=C\[O-])[NH+]=O: barrier 15.0 ± 0.5 kcal/mol
→ CCC(=N)OC=O: barrier 37.3 ± 2.1 kcal/mol


Reactions of C[C@@H](O)O[C@@](C)(O)C=N
→ CC(O)(O)C=N.CC=O: barrier 50.8 ± 0.6 kcal/mol  (loss of acetaldehyde)
→ C[C@H]1O[C@H](N)[C@](C)(O)O1: barrier 51.5 ± 0.6 kcal/mol
→ C=COC(C)(O)C=N.O: barrier 73.0 ± 0.6 kcal/mol  (loss of water)


Reactions of [BH3-][N+]#C/C=C/C(C)=O
→ CC(=O)/C=C/C1=[NH+][BH2-]1: barrier 45.9 ± 0.6 kcal/mol
→ BN=C=CCC(C)=O: barrier 47.0 ± 0.6 kcal/mol  ([1,5] hydrogen shift)
→ B[NH+]=C=C/C=C(\C)[O-]: barrier 51.3 ± 0.6 kcal/mol  ([1,2] hydrogen shift)
→ BN=C=C=CC(C)=O.[H][H]: barrier 54.4 ± 0.6 kcal/mol  (loss of hydrogen)
→ [BH3-][N+]#CC=C=C(C)O: barrier 67.8 ± 0.6 kcal/mol  ([1,3] hydrogen shift)
→ [BH3-][N+]#C/C=C/C(=C)O: barrier 69.8 ± 0.6 kcal/mol  ([1,3] hydrogen shift)
→ [BH3-][N+]#CC1CC(=O)C1: barrier 80.9 ± 0.6 kcal/mol
→ [BH3-][NH+]=C=CC1CC1=O: barrier 100.5 ± 0.6 kcal/mol


Reactions of BSCCC=C.C=C1C(=O)C1=O
→ BSC/C=C/CC1(C)C(=O)C1=O: barrier 18.8 ± 0.8 kcal/mol  (addition)
→ BSC/C=C/COC1C(=C)C1=O: barrier 33.3 ± 0.8 kcal/mol  (addition)
→ BSCC(C=C)CC1=C(O)C1=O: barrier 41.6 ± 0.8 kcal/mol  (addition)


Reactions of C=NC(=O)NBr.CC(C)(N)N=N
→ CC(N)(CC/N=C(\O)NBr)N=N: barrier 53.0 ± 0.8 kcal/mol  (addition)


Reactions of O=CC1=NOO1
→ O=CC(=O)N=O: barrier 16.8 ± 2.1 kcal/mol  (ring opening)
→ O=C=C(O)N=O: barrier 38.6 ± 2.3 kcal/mol
→ O=NC1=COO1: barrier 43.0 ± 2.1 kcal/mol  ([1,5] shift of a group)